Calculated reactions, lowest barriers found (electronic energies, gas phase; products apart; closed-shell steps only; machine-learned potential)

From O=C1[C@@H]2C=C[C@@H](Cl)S[C@]12Cl
- O=C1[C@H]2C=C[C@]1(Cl)S[C@@H]2Cl: activation energy 29.1 ± 0.7 kcal/mol; reaction energy -32.6 ± 0.7 kcal/mol  ([1,3] shift of a group)
- O=C1[C@@H](C(=S)Cl)[C@H]1/C=C\Cl: activation energy 51.9 ± 0.7 kcal/mol; reaction energy +9.2 ± 0.7 kcal/mol

From C=CN(C)C/C(CC)=N/P
- C=CN(C)CC(CC)N=P: activation energy 57.8 ± 0.7 kcal/mol; reaction energy +8.0 ± 0.7 kcal/mol  ([1,3] hydrogen shift)

From CS(=O)/C=C/C1CC1F
- [CH2-][S+](O)/C=C/C1CC1F: activation energy 50.6 ± 0.6 kcal/mol; reaction energy +31.0 ± 0.6 kcal/mol  ([1,3] hydrogen shift)
- C[S+](O)/[C-]=C/C1CC1F: activation energy 51.0 ± 0.6 kcal/mol; reaction energy +38.7 ± 0.6 kcal/mol  ([1,3] hydrogen shift)
- C[S+](O)[CH-]/C=C1/CC1F: activation energy 70.1 ± 0.7 kcal/mol; reaction energy +34.1 ± 0.6 kcal/mol  ([1,5] hydrogen shift)
- C[S+](O)[CH-]C1C2CC12F: activation energy 71.1 ± 0.6 kcal/mol; reaction energy +49.8 ± 0.6 kcal/mol
- C[S+]1[CH-]C=CCC(F)O1: activation energy 73.4 ± 2.1 kcal/mol; reaction energy +2.5 ± 0.6 kcal/mol  ([1,5] shift of a group)
- C=S(=O)=CC[C@@H]1C[C@H]1F: activation energy 74.5 ± 0.6 kcal/mol; reaction energy +46.6 ± 0.6 kcal/mol  ([1,4] hydrogen shift)

From OC(=C=CS)C(=S)Cl
- O=C1/C(=C\S)C1(S)Cl: activation energy 39.4 ± 0.6 kcal/mol; reaction energy +15.7 ± 0.6 kcal/mol
- O/C(=C/C=S)C(=S)Cl: activation energy 44.2 ± 0.6 kcal/mol; reaction energy -15.2 ± 0.6 kcal/mol  ([1,3] hydrogen shift)
- O/C(=C\C=S)C(=S)Cl: activation energy 46.8 ± 0.6 kcal/mol; reaction energy -22.0 ± 0.6 kcal/mol  ([1,3] hydrogen shift)
- O.S=CC#CC(=S)Cl: activation energy 51.2 ± 0.6 kcal/mol; reaction energy +19.8 ± 0.6 kcal/mol  (loss of water)
- C#CC(=O)C(=S)Cl.S: activation energy 52.5 ± 0.6 kcal/mol; reaction energy +22.6 ± 0.6 kcal/mol  (loss of hydrogen sulfide)